Computed reactions and their energies (gas phase, electronic energies; relative to separate molecules; products apart, ions in contact; closed-shell steps only; from a machine-learned potential)

**C/C(F)=C(/C)N(C)N**
  C/C(C(C)F)=[N+](\C)[NH-]   ΔE = 37 ± 2 kJ/mol
  C=C=C(C)N(C)N.F   ΔE = 105 ± 2 kJ/mol
  C[C@@H](F)[C@]1(C)NN1C   ΔE = 12 ± 2 kJ/mol

* * *

**C=C(CC)C(N)(O)CC**
  C=C(CC)C(=O)CC.N   ΔE = 14 ± 3 kJ/mol
  C=C(CC)C(=N)CC.O   ΔE = 36 ± 3 kJ/mol
  C=C.CC/C(C)=C(\N)O   ΔE = 98 ± 3 kJ/mol
  CC[C@@]1(C)O[C@]1(N)CC   ΔE = 24 ± 3 kJ/mol
  C=CCC.CCC(N)=O   ΔE = -8 ± 3 kJ/mol
  C=C(CC)C(N)=O.CC   ΔE = -20 ± 3 kJ/mol
  C=CCC.CCC(=N)O   ΔE = 39 ± 3 kJ/mol

* * *

**CC(C)NC(N)S**
  CC(C)NC=[NH2+].[SH-]   ΔE = 22 ± 2 kJ/mol
  CC(C)[NH2+]C(N)[S-]   ΔE = 53 ± 2 kJ/mol
  CC(C)NC([NH3+])[S-]   ΔE = 73 ± 2 kJ/mol
  CC(C)NC=N.S   ΔE = 23 ± 2 kJ/mol
  CC(C)/N=C/N.S   ΔE = 22 ± 2 kJ/mol

* * *

**CNC(N)CC#N**
  C/N=C/CC#N.N   ΔE = 54 ± 2 kJ/mol
  CNC(N)C=C=N   ΔE = 118 ± 2 kJ/mol

* * *

**C=NC(N=C)=C(N)CS**
  C=N/C(=N/C)C(=N)CS   ΔE = 0 ± 3 kJ/mol
  C=NC1=NCC1(N)CS   ΔE = 24 ± 3 kJ/mol
  C=NC(=N/C)/C(N)=C\S   ΔE = 2 ± 3 kJ/mol
  C=NC(N=C)C1(N)CS1   ΔE = 19 ± 3 kJ/mol
  C=N/C(=N\C)C1(N)CS1   ΔE = 1 ± 3 kJ/mol
  C=NC1=NCSCC1N   ΔE = -62 ± 3 kJ/mol

* * *

**C=C/N=C(\F)Br.C=C1OC1[SiH3]**
  O=C1CC[C@@H](/N=C(\F)Br)[C@H]1[SiH3]   ΔE = -326 ± 3 kJ/mol
  C=C1O[C@@H]1[SiH2]C/C=N/[C@H](F)Br   ΔE = -138 ± 3 kJ/mol
  C=C1O[C@@H]1[SiH2]C/C=N/[C@@H](F)Br   ΔE = -136 ± 3 kJ/mol

* * *

**C=C[C@@]1(N)COC[C@](C)(O)O1**
  C=CC(N)(O)COCC(C)=O   ΔE = 27 ± 3 kJ/mol
  C=CC(=N)COCC(C)(O)O   ΔE = 32 ± 3 kJ/mol
  C.C=CC1(N)COCC(=O)O1   ΔE = 14 ± 3 kJ/mol

* * *

**C/N=C(\CO)CC(O)(O)ON**
  C/N=C(\CO)CC(=O)ON.O   ΔE = 14 ± 3 kJ/mol
  C=NC(=C)CC(O)(O)ON.O   ΔE = 66 ± 3 kJ/mol
  C/N=C/CC(O)(O)ON.C=O   ΔE = 86 ± 3 kJ/mol

* * *

**S=C1NCS1**
  C=[NH+]C(=S)[S-]   ΔE = 79 ± 2 kJ/mol
  SC1=NCS1   ΔE = 50 ± 1 kJ/mol
  C=S.N=C=S   ΔE = 79 ± 1 kJ/mol

* * *

**C=C[C@@]1(O)C[C@H](O)C(=C=O)O1**
  C=CC(=O)CC(O)C(=O)C=O   ΔE = -70 ± 2 kJ/mol
  O=C1CCC2(O)CC(O)=C1O2   ΔE = -64 ± 2 kJ/mol

* * *

**CN1CC2=C(C1)OO2.OC1=C(S)CN1**
  CN1C[C@@H]2OO[C@]2([C@@]2(S)CN=C2O)C1   ΔE = -309 ± 4 kJ/mol

* * *

**C=C(N)OC(C)C[SiH3]**
  C/C=C/[SiH3].CC(N)=O   ΔE = -32 ± 2 kJ/mol
  C=CC[SiH3].CC(N)=O   ΔE = -24 ± 2 kJ/mol
  CC(=N)OC(C)C[SiH3]   ΔE = -54 ± 2 kJ/mol
  C/C=C/[SiH3].C=C(N)O   ΔE = 67 ± 2 kJ/mol
  C=C=N.CC(O)C[SiH3]   ΔE = 112 ± 2 kJ/mol
  C=C(N)O.C=CC[SiH3]   ΔE = 75 ± 2 kJ/mol